Addition: 4 computed examples (gas phase, electronic energies; relative to the pair in contact; closed-shell steps only; machine-learned potential)

(barrier, reaction energy; kJ/mol)
C=[N+]([O-])[O-].CC(=N)c1ccncc1 | CC(=N)C1=CC(C[N+](=O)[O-])[N-]C=C1 | 79 ± 4 | +28 ± 4
OO.[O-]/C(O)=C/COO | [O-]C(O)(CCOO)OO | 82 ± 2 | -9 ± 2
N.[CH-]=[N+]=[N-] | C=N[N-]N | 143 ± 1 | +46 ± 1
N.[CH-]=[N+]=[N-] | [N-]=N[CH-][NH3+] | 236 ± 9 | +197 ± 9